Isomers by computed energy, kJ/mol (gas phase, no zero-point energy; best shapes found; from a machine-learned potential)

N#CCCc1ccc(F)cc1 < N=C=CCc1ccc(F)cc1 < C=C=NC1C=C(F)C=CC1=C
0, 115 ± 3, 258 ± 3

CCCC(C#N)c1ccc(F)cc1 < N=C1CCCC1c1ccc(F)cc1 < CCCC1(c2ccc(F)cc2)C=N1
0, 1 ± 4, 170 ± 4

CC#C/C(=C\N)NC < CC#CC(C=N)NC < CC#C[C@H]1[C@H](N)N1C < C=C=C1[C@H](N)[C@H]1NC
0, 20 ± 2, 64 ± 2, 117 ± 2

CC(=O)CCC#N < N#CCCCC=O < N#CC/C=C\CO < N#CCCC1CO1 < N#CCC1COC1 < N=C=CCC1CO1
0, 24 ± 2, 92 ± 2, 120 ± 2, 126 ± 2, 234 ± 2

CP(C)C(C#N)Cc1ccco1 < C=C1OC=CC1N=C=CP(C)C < CP1C[C@H]2C=C[C@H](C[C@H]1C#N)O2 < CP(C)[C@H]1C[C@@]23C=C[C@@H](N=C12)O3
0, 189 ± 4, 202 ± 4, 260 ± 4

N=C1OCCC1CCl < N#CCC(Cl)CCO < N#CC(CCl)CCO < N=C=C(CCl)CCO
0, 19 ± 2, 27 ± 2, 133 ± 2

C=C(O)[C@@](C)(N)[C@@H](O)C(C)=O < C/C(O)=C(/N)CC(C)(O)C=O < C=C(O)[C@H](N)C[C@@](C)(O)C=O < C[C@@]1(O)C[C@@]2(N)[C@H](O)CO[C@H]21 < C=C(O)[C@]1(N)C[C@@](C)(O)[C@@H]1O
0, 6 ± 3, 25 ± 3, 53 ± 3, 77 ± 3

N#CC(Cc1ccc(N)cc1)B(O)O < N=C=C(Cc1ccc(N)cc1)B(O)O < N#C[C@H]1C[C@]2(C=CC(N)=CC2)OB1O
0, 90 ± 4, 121 ± 4

NNC(=O)CCl < N/N=C(/O)CCl < N=NC(O)CCl
0, 50 ± 2, 90 ± 2

CC(=O)C(C#N)CCN < N#CC(CC=O)CCN < N#C[C@H](CCN)[C@@H]1CO1
0, 34 ± 3, 122 ± 3